Calculated barriers for different R in [R]c1ccnc(O)c1 (hydrogen shift) (electronic energies, gas phase; lowest routes found)

R = 2-furyl: Oc1cc(-c2ccco2)ccn1 → O=c1cc(-c2ccco2)cc[nH]1

barrier, kcal/mol
CN(C)c1ccnc(O)c1 → CN(C)c1cc[nH]c(=O)c1: 36.6 ± 0.7
CS(=O)(=O)c1ccnc(O)c1 → CS(=O)(=O)c1cc[nH]c(=O)c1: 38.5 ± 0.8
Nc1ccc(-c2ccnc(O)c2)cc1 → Nc1ccc(-c2cc[nH]c(=O)c2)cc1: 37.7 ± 1.0
Oc1cc(-c2ccc(Cl)cc2)ccn1 → O=c1cc(-c2ccc(Cl)cc2)cc[nH]1: 37.9 ± 1.0
Oc1cc(-c2cccs2)ccn1 → O=c1cc(-c2cccs2)cc[nH]1: 37.8 ± 0.8
COC(=O)c1ccnc(O)c1 → COC(=O)c1cc[nH]c(=O)c1: 38.3 ± 0.8
Oc1cc(-c2ccc(F)cc2)ccn1 → O=c1cc(-c2ccc(F)cc2)cc[nH]1: 37.9 ± 1.0
N#Cc1ccnc(O)c1 → N#Cc1cc[nH]c(=O)c1: 38.7 ± 0.6
COCc1ccnc(O)c1 → COCc1cc[nH]c(=O)c1: 37.9 ± 0.7
NC(=O)c1ccnc(O)c1 → NC(=O)c1cc[nH]c(=O)c1: 38.7 ± 0.7
O=C(O)c1ccnc(O)c1 → O=C(O)c1cc[nH]c(=O)c1: 38.4 ± 0.7
C[Si](C)(C)c1ccnc(O)c1 → C[Si](C)(C)c1cc[nH]c(=O)c1: 38.0 ± 0.8
C#Cc1ccnc(O)c1 → C#Cc1cc[nH]c(=O)c1: 38.1 ± 0.6
Oc1cc(OC(F)(F)F)ccn1 → O=c1cc(OC(F)(F)F)cc[nH]1: 37.8 ± 0.8
CC(C)c1ccnc(O)c1 → CC(C)c1cc[nH]c(=O)c1: 37.6 ± 0.7
C=CCc1ccnc(O)c1 → C=CCc1cc[nH]c(=O)c1: 37.6 ± 0.7
CCc1ccnc(O)c1 → CCc1cc[nH]c(=O)c1: 37.5 ± 0.6
Oc1cc(Br)ccn1 → O=c1cc(Br)cc[nH]1: 38.0 ± 0.6
OCc1ccnc(O)c1 → O=c1cc(CO)cc[nH]1: 37.7 ± 0.6
Oc1ccccn1 → O=c1cccc[nH]1: 37.8 ± 0.5
Oc1cc(F)ccn1 → O=c1cc(F)cc[nH]1: 37.6 ± 0.6
Oc1ccnc(O)c1 → O=c1cc(O)cc[nH]1: 36.9 ± 0.6
Oc1cc(S)ccn1 → O=c1cc(S)cc[nH]1: 37.5 ± 0.6
Oc1cc(C(F)F)ccn1 → O=c1cc(C(F)F)cc[nH]1: 38.2 ± 0.7
Oc1cc(C(F)(F)F)ccn1 → O=c1cc(C(F)(F)F)cc[nH]1: 38.4 ± 0.8
CC#Cc1ccnc(O)c1 → CC#Cc1cc[nH]c(=O)c1: 37.9 ± 0.7
O=Cc1ccnc(O)c1 → O=Cc1cc[nH]c(=O)c1: 38.2 ± 0.6
Nc1ccnc(O)c1 → Nc1cc[nH]c(=O)c1: 36.6 ± 0.6
Cc1ccc(-c2ccnc(O)c2)cc1 → Cc1ccc(-c2cc[nH]c(=O)c2)cc1: 37.8 ± 1.0
Oc1cc(C2CCC2)ccn1 → O=c1cc(C2CCC2)cc[nH]1: 37.6 ± 0.8
Oc1cc(C2CC2)ccn1 → O=c1cc(C2CC2)cc[nH]1: 37.5 ± 0.7
CSc1ccnc(O)c1 → CSc1cc[nH]c(=O)c1: 37.2 ± 0.6
CC(C)(C)c1ccnc(O)c1 → CC(C)(C)c1cc[nH]c(=O)c1: 37.7 ± 0.8
Oc1cc(Cl)ccn1 → O=c1cc(Cl)cc[nH]1: 37.9 ± 0.6
CP(C)c1ccnc(O)c1 → CP(C)c1cc[nH]c(=O)c1: 37.6 ± 0.7
NCc1ccnc(O)c1 → NCc1cc[nH]c(=O)c1: 37.5 ± 0.6
C=C(C)c1ccnc(O)c1 → C=C(C)c1cc[nH]c(=O)c1: 37.8 ± 0.7
Oc1cc([SiH3])ccn1 → O=c1cc([SiH3])cc[nH]1: 38.0 ± 0.6
CC(=O)Cc1ccnc(O)c1 → CC(=O)Cc1cc[nH]c(=O)c1: 38.4 ± 0.8
C#CCc1ccnc(O)c1 → C#CCc1cc[nH]c(=O)c1: 37.7 ± 0.7
Cc1ccnc(O)c1 → Cc1cc[nH]c(=O)c1: 37.5 ± 0.6
OB(O)c1ccnc(O)c1 → O=c1cc(B(O)O)cc[nH]1: 37.9 ± 0.7
Oc1cc(-c2ccco2)ccn1 → O=c1cc(-c2ccco2)cc[nH]1: 37.8 ± 0.8
Oc1cc(CF)ccn1 → O=c1cc(CF)cc[nH]1: 37.8 ± 0.6
CC(=O)Oc1ccnc(O)c1 → CC(=O)Oc1cc[nH]c(=O)c1: 37.7 ± 0.8
C=Cc1ccnc(O)c1 → C=Cc1cc[nH]c(=O)c1: 38.1 ± 0.6
N#CCc1ccnc(O)c1 → N#CCc1cc[nH]c(=O)c1: 38.1 ± 0.7
CS(=O)c1ccnc(O)c1 → CS(=O)c1cc[nH]c(=O)c1: 38.0 ± 0.7
COc1ccnc(O)c1 → COc1cc[nH]c(=O)c1: 36.7 ± 0.6
Oc1cc(CCl)ccn1 → O=c1cc(CCl)cc[nH]1: 37.9 ± 0.6
CC(=O)c1ccnc(O)c1 → CC(=O)c1cc[nH]c(=O)c1: 38.2 ± 0.7
OCCc1ccnc(O)c1 → O=c1cc(CCO)cc[nH]1: 37.5 ± 0.7
Oc1cc(-c2ccccc2)ccn1 → O=c1cc(-c2ccccc2)cc[nH]1: 37.8 ± 0.9
O=C(O)Cc1ccnc(O)c1 → O=C(O)Cc1cc[nH]c(=O)c1: 37.8 ± 0.8